Calculated reactions (gas phase, electronic energies; reactants and products apart; closed-shell steps only; machine-learned potential)

C1CC(=[S:3])C1=[CH2:2].CSN(C)[CH2:1]C → CSN(C)[CH:1](C)[CH2:2]C1=C([SH:3])CC1 (addition): broken C1-H4; formed C1-C2, H4-S3; energy change -19.2 ± 0.8 kcal/mol; barrier 50.5 ± 0.8 kcal/mol

C1CC(=[S:3])C1=[CH2:2].CCN(C)S[CH3:1] → CCN(C)S[CH2:1][CH2:2]C1=C([SH:3])CC1 (addition): broken C1-H4; formed C1-C2, H4-S3; energy change -18.4 ± 0.8 kcal/mol; barrier 50.6 ± 0.8 kcal/mol

CSN(C)C[CH3:1].S=C1CC[C:3]1=[CH2:2] → CSN(C)C[CH2:1][C:3]1([CH3:2])CCC1=S (addition): broken C1-H4; formed C1-C3, H4-C2; energy change -24.1 ± 0.8 kcal/mol; barrier 54.0 ± 2.2 kcal/mol

* * *

C[BH:3]C.C[Si](C)(C)[C:2]1=[CH:1]CC1 → C[Si](C)(C)[C:2]1([B:3](C)C)CC[CH2:1]1 (addition): broken B3-H4; formed C1-H4, C2-B3; energy change -37.6 ± 0.8 kcal/mol; barrier 3.4 ± 0.8 kcal/mol

C[BH:3][CH3:4].C[Si](C)(C)[C:2]1=[CH:1]CC1 → C[Si](C)(C)[C@@:2]1([CH3:4])CC[C@@H:1]1[BH:3]C (two become one): broken B3-C4; formed C1-B3, C2-C4; energy change -22.3 ± 0.8 kcal/mol; barrier 22.7 ± 0.8 kcal/mol

C[BH:2]C.C[Si](C)(C)C1=[CH:1]CC1 → C[Si](C)(C)C1=[C:1]([B:2](C)C)CC1.[H:3][H:4] (exchange): broken C1-H3, B2-H4; formed C1-B2, H3-H4; energy change -1.9 ± 0.8 kcal/mol; barrier 24.1 ± 0.8 kcal/mol

C[BH:2][CH3:3].C[Si](C)(C)C1=C[CH2:1]C1 → C[Si](C)(C)C1=C[CH:1]([BH:2]C)C1.[CH4:3] (exchange): broken C1-H4, B2-C3; formed C1-B2, H4-C3; energy change -1.7 ± 0.8 kcal/mol; barrier 33.8 ± 0.8 kcal/mol

C[BH:3]C.C[Si](C)(C)C1=[CH:1][CH2:2]C1 → C[Si](C)(C)C(C[CH2:2][B:3](C)C)=[CH2:1] (two become one): broken C1-C2, B3-H4; formed C1-H4, C2-B3; energy change -39.1 ± 0.8 kcal/mol; barrier 45.1 ± 0.8 kcal/mol

CB[CH3:3].C[Si](C)(C)[C:1]1=CC[CH2:2]1 → CB[CH2:3]/[C:1](=C\C[CH3:2])[Si](C)(C)C (two become one): broken C1-C2, C3-H4; formed C1-C3, C2-H4; energy change -29.8 ± 0.8 kcal/mol; barrier 73.4 ± 2.1 kcal/mol

* * *

C/[C:1](N)=N\[O:2][N:3](C)[CH3:4] → C[CH:1](N)N=[O:2].C[N:3]=[CH2:4] (fragmentation): broken O2-N3, C4-H5; formed C1-H5; energy change +5.1 ± 0.6 kcal/mol; barrier 41.9 ± 0.6 kcal/mol

* * *

[O-][N+]([NH:1]c1ccccn1)=[O:2] → [O-]/[N+](=[N:1]\c1ccccn1)[OH:2] ([1,3] hydrogen shift): broken N1-H3; formed O2-H3; energy change +11.1 ± 0.7 kcal/mol; barrier 38.8 ± 0.7 kcal/mol

[O-][N+:3]([NH:2]c1nccc[cH:1]1)=[O:4] → O=[N:3][O:4][CH:1]1C=CC=NC1=[NH:2] ([2,3] sigmatropic shift): broken N2-N3; formed C1-O4; energy change +16.4 ± 0.7 kcal/mol; barrier 51.6 ± 0.8 kcal/mol

[O-][N+]([NH:2][c:1]1ccccn1)=[O:3] → [O-][N+](=[NH:2])[O:3][c:1]1ccccn1 ([1,3] shift of a group): broken C1-N2; formed C1-O3; energy change +16.0 ± 0.7 kcal/mol; barrier 59.3 ± 0.8 kcal/mol

* * *

CC([CH2:1]C1=CCC1)=[O:2].[BrH:3] → C/C(=[CH:1]/C1=CCC1)[OH:2].[BrH:3] (exchange): broken C1-H4, Br3-H5; formed O2-H5, H4-Br3; energy change +4.5 ± 0.6 kcal/mol; barrier 16.2 ± 0.6 kcal/mol

C[C:1](CC1=CCC1)=[O:2].[BrH:3] → C[C:1](CC1=CCC1)([OH:2])[Br:3] (addition): broken Br3-H4; formed C1-Br3, O2-H4; energy change -12.0 ± 0.6 kcal/mol; barrier 18.9 ± 0.6 kcal/mol

CC(=O)C[C:2]1=[CH:1]CC1.[BrH:3] → CC(=O)C[C:2]1([Br:3])CC[CH2:1]1 (addition): broken Br3-H4; formed C1-H4, C2-Br3; energy change -24.1 ± 0.6 kcal/mol; barrier 25.9 ± 0.6 kcal/mol

CC(=O)C[C:2]1=[CH:1]CC1.[BrH:3] → CC(=O)C[C@@H:2]1CC[C@H:1]1[Br:3] (addition): broken Br3-H4; formed C1-Br3, C2-H4; energy change -25.8 ± 0.6 kcal/mol; barrier 29.2 ± 0.6 kcal/mol

O=[C:1](CC1=CCC1)[CH3:2].[BrH:3] → O=[C:1](CC1=CCC1)[Br:3].[CH4:2] (exchange): broken C1-C2, Br3-H4; formed C1-Br3, C2-H4; energy change -3.4 ± 0.6 kcal/mol; barrier 51.3 ± 0.6 kcal/mol

CC(=O)C[C:1]1=CC[CH2:2]1.[BrH:3] → CC(=O)C/[C:1](=C/C[CH3:2])[Br:3] (two become one): broken C1-C2, Br3-H4; formed C1-Br3, C2-H4; energy change -27.9 ± 0.6 kcal/mol; barrier 56.5 ± 0.7 kcal/mol

* * *

C=C(C[NH2:1])[C:2](=O)[Cl:3] → C=C1C[NH:1][C:2]1=O.[ClH:3] (loss of hydrogen chloride): broken N1-H4, C2-Cl3; formed N1-C2, Cl3-H4; energy change +16.3 ± 0.5 kcal/mol; barrier 29.4 ± 0.5 kcal/mol

C=[C:1](C(Cl)=[O:4])[CH2:2][NH2:3] → C=[C:1]=C(Cl)[OH:4].[CH2:2]=[NH:3] (fragmentation): broken C1-C2, N3-H5; formed O4-H5; energy change +61.1 ± 0.5 kcal/mol; barrier 65.5 ± 0.5 kcal/mol

C=[C:1]([CH2:2]N)[C:3](=O)[Cl:4] → C=[C:1]([C:3](=O)[CH2:2]N)[Cl:4] (rearrangement): broken C1-C2, C3-Cl4; formed C1-Cl4, C2-C3; energy change +8.4 ± 0.5 kcal/mol; barrier 99.4 ± 0.5 kcal/mol

* * *

C[CH2:1][N:2]1CC[CH:3]=C[NH:4]1 → C/[CH:1]=[N:2]/CC[CH2:3]C=[NH:4] (rearrangement): broken C1-H5, N2-N4; formed C3-H5; energy change -15.1 ± 0.6 kcal/mol; barrier 43.0 ± 0.6 kcal/mol

CC[N:1]1[CH2:2]C[CH:3]=C[NH:4]1 → CC/[N:1]=[CH:2]\C[CH2:3]C=[NH:4] (rearrangement): broken N1-N4, C2-H5; formed C3-H5; energy change -11.5 ± 0.6 kcal/mol; barrier 60.7 ± 0.6 kcal/mol

CC[N:1]1NC=C[CH2:3][CH2:2]1 → CC[NH:1]N/C=C\[CH:3]=[CH2:2] (rearrangement): broken N1-C2, C3-H4; formed N1-H4; energy change +13.2 ± 0.6 kcal/mol; barrier 72.9 ± 0.6 kcal/mol

CCN1[CH2:1]CC=C[NH:2]1 → CCN1[CH-:1]CC=C[NH2+:2]1 (hydrogen shift): broken C1-H3; formed N2-H3; energy change +77.3 ± 0.6 kcal/mol; barrier 78.2 ± 0.6 kcal/mol

C[CH2:1][N:2]1CCC=C[NH:3]1 → C/[CH:1]=[N:2]\CC/C=C\[NH2:3] (rearrangement): broken C1-H4, N2-N3; formed N3-H4; energy change -12.9 ± 0.6 kcal/mol; barrier 78.5 ± 0.6 kcal/mol

* * *

CS[C:2]1=[CH:1]CC1.c1c[cH:4]cn[cH:3]1 → CS[C@@:2]12CC[C@@H:1]1[C@H:3]1C=C[C@@H:4]2C=N1 ([4+2] cycloaddition): formed C1-C3, C2-C4; energy change -7.3 ± 0.8 kcal/mol; barrier 29.9 ± 0.9 kcal/mol

CSC1=[CH:1]CC1.c1c[cH:3]cn[cH:2]1 → CSC1=[C:1]([CH:3]2C=C[CH2:2]N=C2)CC1 (addition): broken C1-H4; formed C1-C3, H4-C2; energy change +7.7 ± 0.9 kcal/mol; barrier 50.2 ± 0.8 kcal/mol

CS[C:1]1=C[CH2:2]C1.c1cc[cH:4][n:3]c1 → CS[C@:1]1([C@H:4]2C=CC=C[NH:3]2)C=[CH:2]C1 (addition): broken C2-H5; formed C1-C4, H5-N3; energy change +11.2 ± 0.8 kcal/mol; barrier 53.7 ± 0.8 kcal/mol

CS[C:1]1=C[CH2:2]C1.c1c[cH:4][cH:3]cn1 → CS[C@:1]1([C@H:4]2C=CN=C[CH2:3]2)C=[CH:2]C1 (addition): broken C2-H5; formed C1-C4, H5-C3; energy change +12.7 ± 0.8 kcal/mol; barrier 55.6 ± 0.9 kcal/mol

CS[C:1]1=C[CH2:2]C1.c1cn[cH:4][cH:3]c1 → CS[C@@:1]1([C@@H:4]2N=CC=C[CH2:3]2)C=[CH:2]C1 (addition): broken C2-H5; formed C1-C4, H5-C3; energy change +11.5 ± 0.8 kcal/mol; barrier 56.3 ± 0.8 kcal/mol

C1=C(S[CH3:1])CC1.c1c[cH:3]nc[cH:2]1 → C1=C[CH2:3]N=C[CH:2]1[CH2:1]SC1=CCC1 (addition): broken C1-H4; formed C1-C2, H4-C3; energy change +10.9 ± 0.8 kcal/mol; barrier 76.2 ± 0.9 kcal/mol